Isomers, calculated energies in kcal/mol (gas phase, electronic energies; best shapes found; ±0.4 kcal/mol)

C=NC=C=PC  0.0
C=NC#CPC  2.2
C=NC1=P(C)=C1  2.7
CCN=C=C=P  3.9
C=N[C]/C=P/C  14.9
C=[PH]=C=C=NC  30.5
C=[N+]1[C-]=C1PC  50.1